Loss of hydrogen bromide: 12 computed examples (gas phase, electronic energies; products apart; closed-shell steps only; machine-learned potential, ±2 kJ/mol)

(reaction energy; kJ/mol)
BCC1(Br)NS1 | B/C=C1\NS1.Br | 139
C[Si@H]1C[C@@]1(C)CCBr | Br.C=C[C@]1(C)C[Si@@H]1C | 84
C[C@]1(O)CSC[C@@]1(O)Br | Br.CC1(O)CSC=C1O | 87
C=C(CCl)CCCBr | Br.C=CCC(=C)CCl | 88
CC#CC/C(Br)=C/N | Br.CC#CC=C=CN | 148
CCCCC(Br)CF | Br.CCCC/C=C\F | 91
CCCCC(Br)CF | Br.CCCC/C=C/F | 93
C[C@@H](Br)[C@H](C)C(=O)F | Br.C=CC(C)C(=O)F | 96
NC1(Br)CCCNO1 | Br.NC1=CCCNO1 | 99
CNSC(N)(Br)C#N | Br.CNSC(=N)C#N | 41
CCCCC(Br)CF | Br.CCC/C=C/CF | 91
NC1(Br)CCCNO1 | Br.N=C1CCCNO1 | 82